Computed activation energies (electronic energies, gas phase; closed-shell steps only)

reactant: CCC(NC(C)C)C1CC1
product: C/C=C/C1CC1.CC(C)N
barrier: 71 ± 1 kcal/mol

reactant: CCC(NC(C)C)C1CC1
product: CC[C@H]1[C@H](C)[C@@H]1NC(C)C
barrier: 85 ± 2 kcal/mol

reactant: CCC(NC(C)C)C1CC1
product: C.C/C=N\C(CC)C1CC1
barrier: 105 ± 1 kcal/mol

reactant: CCC(NC(C)C)C1CC1
product: C=C.CCC.N=CC1CC1
barrier: 106 ± 2 kcal/mol